Computed barriers and reaction energies (gas phase, electronic energies; relative to separate molecules; products apart, ions in contact; from a machine-learned potential)

CCC(/[C:2](N)=[CH:1]/CC)[OH:3] → CC[C@H]1[C@@:2](N)([CH2:1]CC)[O:3]1 (rearrangement): broken O3–H4; formed C1–H4, C2–O3; ΔE = 8.0 ± 0.6 kcal/mol   Ea = 47.7 ± 0.6 kcal/mol

CC/C=C(\N)[CH:1]([OH:2])[CH2:3]C → CC/C=C(N)/[CH:1]=[CH:3]/C.[OH2:2] (loss of water): broken C1–O2, C3–H4; formed O2–H4; ΔE = 9.5 ± 0.6 kcal/mol   Ea = 69.4 ± 0.6 kcal/mol

CCC(O)/C(=C/[CH2:2][CH3:1])[NH2:3] → CCC(O)C(C=[CH2:2])=[NH:3].[CH4:1] (loss of methane): broken C1–C2, N3–H4; formed C1–H4; ΔE = 15.1 ± 0.6 kcal/mol   Ea = 72.2 ± 0.6 kcal/mol

CC/C=[C:1](\N)[CH:2](CC)[OH:3] → CC/C=[CH:1]\N.CC[CH:2]=[O:3] (fragmentation): broken C1–C2, O3–H4; formed C1–H4; ΔE = 16.6 ± 0.6 kcal/mol   Ea = 102.0 ± 0.6 kcal/mol

C=CN(C)C1=C[CH2:1][O:2]1 → C=CN(C)C(C=[CH2:1])=[O:2] (ring opening): broken C1–O2; ΔE = -35.9 ± 0.6 kcal/mol   Ea = 21.1 ± 0.6 kcal/mol

CN([CH:2]=[CH2:1])[C:3]1=C[CH2:4]O1 → CN1[C@H:2]([CH3:1])[C@@:3]12C=[CH:4]O2 (rearrangement): broken C4–H5; formed C1–H5, C2–C3; ΔE = 14.9 ± 0.6 kcal/mol   Ea = 68.5 ± 0.6 kcal/mol

CN(C=[CH2:1])C1=C[CH2:2]O1 → C/[N+]([CH-][CH3:1])=C1\C=[CH:2]O1 ([1,6] hydrogen shift): broken C2–H3; formed C1–H3; ΔE = 38.1 ± 0.6 kcal/mol   Ea = 73.2 ± 0.6 kcal/mol

CN/C=C\N=[O:1].N[SiH:2](O)CCl → CN/C=C\[N-][OH:1].[NH2+]=[Si:2](O)CCl (hydrogen transfer between molecules): broken Si2–H3; formed O1–H3; ΔE = 35.2 ± 2.1 kcal/mol   Ea = 46.4 ± 2.1 kcal/mol

CN/[CH:1]=[CH:2]\N=O.N[SiH](O)[CH2:3]Cl → CN[C@H:1]([CH2:2]N=O)[C@@H:3](Cl)[Si@@H](N)O (addition): broken C3–H4; formed C1–C3, C2–H4; ΔE = -6.4 ± 0.8 kcal/mol   Ea = 67.0 ± 0.8 kcal/mol

CN/[CH:1]=[CH:2]\N=O.O[SiH](CCl)[NH2:3] → CN[CH2:1][C@H:2](N=O)[NH:3][Si@@H](O)CCl (addition): broken N3–H4; formed C1–H4, C2–N3; ΔE = -1.9 ± 0.8 kcal/mol   Ea = 86.2 ± 0.8 kcal/mol

FC1=CCN1[NH2:3].O=[C:1](N1C=C1)[Cl:2] → O=[C:1](N1C=C1)[NH:3]N1CC=C1F.[ClH:2] (exchange): broken C1–Cl2, N3–H4; formed C1–N3, Cl2–H4; ΔE = -14.6 ± 0.8 kcal/mol   Ea = 11.2 ± 0.8 kcal/mol

Cl[C:2](N1C=C1)=[O:1].FC1=CCN1[NH2:3] → FC1=CCN1[NH:3][C:2](Cl)(N1C=C1)[OH:1] (addition): broken N3–H4; formed O1–H4, C2–N3; ΔE = -10.9 ± 0.8 kcal/mol   Ea = 30.8 ± 0.9 kcal/mol

N[N:3]1CC=[C:4]1F.O=[C:1](N1C=C1)[Cl:2] → N[N:3](C/C=[C:4](/F)[Cl:2])[C:1](=O)N1C=C1 (two become one): broken C1–Cl2, N3–C4; formed C1–N3, Cl2–C4; ΔE = -39.9 ± 0.8 kcal/mol   Ea = 34.6 ± 0.8 kcal/mol

Cl[C:1]#COC1=[C:2]2C[CH:3]12 → Cl[C:1]1=[C:2]2C[CH:3]=C2O[C]1 ([1,5] shift of a group): broken C2–C3; formed C1–C2; ΔE = -41.3 ± 0.6 kcal/mol   Ea = 19.2 ± 0.6 kcal/mol

ClC#COC1=C2[CH2:1][CH:2]12 → ClC#COC1=[CH:2]C1=[CH2:1] (ring opening): broken C1–C2; ΔE = -18.3 ± 0.6 kcal/mol   Ea = 37.5 ± 0.6 kcal/mol

Cl[C:1]#[C:2]O[C:3]1=C2C1[CH2:4]2 → Cl/[CH:1]=[C:2]1\O[C@:3]12C1=[CH:4][C@@H]12 (rearrangement): broken C4–H5; formed C1–H5, C2–C3; ΔE = -15.3 ± 0.6 kcal/mol   Ea = 53.4 ± 0.7 kcal/mol

CC(/C(O)=[CH:2]\[BH2:1])=[CH2:3] → CC1=C(O)[CH2:2][BH:1][CH2:3]1 (rearrangement): broken B1–H4; formed B1–C3, C2–H4; ΔE = -20.4 ± 0.5 kcal/mol   Ea = 13.2 ± 0.5 kcal/mol

B/[CH:1]=[C:2](\C(=C)C)[OH:3] → B[C:1]#[C:2]C(=C)C.[OH2:3] (loss of water): broken C1–H4, C2–O3; formed O3–H4; ΔE = 23.1 ± 0.5 kcal/mol   Ea = 71.5 ± 0.5 kcal/mol